Calculated reactions (gas phase, no zero-point energy; closed-shell steps only)

reaction, barrier (kcal/mol)
CCC(OC)(OC)C(C)Br>>Br.C=CC(CC)(OC)OC  56.6 ± 0.7
CCC(OC)(OC)C(C)Br>>C/C=C(\OC)C(C)Br.CO  71.8 ± 0.7
CCC(OC)(OC)C(C)Br>>C=O.CC[C@H](OC)[C@H](C)Br  89.1 ± 0.8
CCC(OC)(OC)C(C)Br>>C.C=O.CCC(=O)C(C)Br  92.4 ± 0.7
CCC(OC)(OC)C(C)Br>>CC[C@H](Br)[C@@](O)(CC)OC  106.6 ± 2.1